Calculated reactions, lowest barriers found (electronic energies, gas phase; reactants and products apart; closed-shell steps only; machine-learned potential)

From CSC(N)(O)F.O=C(O)C1CN1
  CS[C@@](O)(F)NC(O)(O)[C@H]1CN1   barrier 180 ± 4 kJ/mol, ΔE = 9 ± 4 kJ/mol  (addition)

From C/C(F)=N/SC(=O)F
  CC#[N+][S-].O=C(F)F   barrier 227 ± 2 kJ/mol, ΔE = 105 ± 2 kJ/mol
  C=C=NSC(=O)F.F   barrier 299 ± 2 kJ/mol, ΔE = 129 ± 2 kJ/mol  (loss of hydrogen fluoride)

From N[C@@H]1C[C@@H]1NF.O=C(S)NO
  F.N=CCC=N.ONC(O)=S   barrier 20 ± 3 kJ/mol, ΔE = -184 ± 3 kJ/mol  (loss of hydrogen fluoride)

From CC#CC(O)NOCN
  CC#CC=O.NCON   barrier 192 ± 3 kJ/mol, ΔE = 59 ± 3 kJ/mol
  CC#C/C=N\OCN.O   barrier 251 ± 3 kJ/mol, ΔE = -4 ± 3 kJ/mol  (loss of water)
  C=N.CC#CC(O)NO   barrier 262 ± 3 kJ/mol, ΔE = 85 ± 3 kJ/mol
  C#CC.NCONC=O   barrier 268 ± 3 kJ/mol, ΔE = 21 ± 3 kJ/mol
  C=C=C=CNOCN.O   barrier 292 ± 3 kJ/mol, ΔE = 105 ± 3 kJ/mol  (loss of water)
  C/C=C1/OC1NOCN   barrier 344 ± 3 kJ/mol, ΔE = 31 ± 3 kJ/mol

From CPC(O)C(C)(C)Br
  Br.C=C(C)C(O)PC   barrier 169 ± 2 kJ/mol, ΔE = 100 ± 2 kJ/mol  (loss of hydrogen bromide)
  Br.CPC(O)=C(C)C   barrier 184 ± 3 kJ/mol, ΔE = 76 ± 3 kJ/mol  (loss of hydrogen bromide)
  CC(C)(Br)C=O.CP   barrier 204 ± 2 kJ/mol, ΔE = 69 ± 2 kJ/mol
  C/P=C/C(C)(C)Br.O   barrier 241 ± 2 kJ/mol, ΔE = 48 ± 2 kJ/mol  (loss of water)
  CC(C)=CO.CPBr   barrier 281 ± 9 kJ/mol, ΔE = 29 ± 2 kJ/mol
  Br.CC(C)=C[PH](C)=O   barrier 307 ± 9 kJ/mol, ΔE = -48 ± 3 kJ/mol  (loss of hydrogen bromide)
  CC(C)Br.CPC=O   barrier 387 ± 2 kJ/mol, ΔE = 68 ± 2 kJ/mol

From CC1OC=CC1=S
  CC1S/C1=C/C=O   barrier 131 ± 2 kJ/mol, ΔE = 69 ± 2 kJ/mol  ([1,5] shift of a group)
  Cc1occc1S   barrier 248 ± 2 kJ/mol, ΔE = -17 ± 2 kJ/mol  ([1,3] hydrogen shift)
  CC1OC=C=C1S   barrier 300 ± 2 kJ/mol, ΔE = 238 ± 2 kJ/mol  ([1,3] hydrogen shift)
  C=CC(=S)CC=O   barrier 329 ± 2 kJ/mol, ΔE = 58 ± 2 kJ/mol